Easiest computed reactions found for OCF, by partner (electronic energies, gas phase; relative to the pair in contact; products in contact; closed-shell steps only; ±0.4 kcal/mol)

barrier and reaction energy in kcal/mol
cyanide → C#N.C=O.[F-]   25.9   24.0
methoxymethyl cation → C=O.C[OH+]CF   21.0   -5.5
acetylium → C=[OH+].CC(=O)F   9.5   7.5
tert-butyl cation → C=[OH+].CC(C)CF   22.2   15.7
chloride → FCCl.[OH-]   69.9   63.1